Calculated relative energies of isomers, kJ/mol (electronic energies, gas phase; best shapes found; machine-learned potential, ±1.4 kJ/mol)

| isomer | energy |
|---|---|
| C=COCC(=O)OC | 0 |
| COC1(C)OC=CO1 | 17 |
| C=C(OC)OCC=O | 80 |
| C=C(OC)O/C=C/O | 121 |